[1,2] hydrogen shift, calculated reaction energy and barrier (gas phase, no zero-point energy; closed-shell steps only; ±0.5 kcal/mol)

(reaction energy, barrier; kcal/mol)
C/N=C1/CN=N1 → C/N=C1/C=[NH+][N-]1: +28.1, 72.2
CSC1=NNO1 → CSC1=[NH+][N-]O1: +15.2, 49.6
C[C@H]1C[C@H](CN)N1O → CC1CC(CN)[NH+]1[O-]: +13.1, 48.6
C/N=C\C=C(/C)S → CN[C]/C=C(\C)S: +27.2, 77.3
C/C=C\N(C)P → CC[C]N(C)P: +33.8, 67.4
FC1(F)C=NCS1 → FC1(F)[CH-][NH+]=CS1: +26.6, 63.8
C=NOCC(=C)C(C)C → [CH]NOCC(=C)C(C)C: +41.3, 80.3
CO[C@H]1O[C@@H](N)C=CB1C → COC1=[O+]C(N)C=C[BH-]1C: +4.3, 17.9
C=N[C@]1(C)CC[C@H](O)[C@@H]1F → [CH]N[C@]1(C)CC[C@H](O)[C@@H]1F: +36.9, 85.3
CN1CNN=C1C(C)(C)Br → CN1CN=[NH+][C-]1C(C)(C)Br: +26.9, 65.4
C=C[C@H](C[C@H](C)N)N=C → C=C[C-](CC(C)N)[NH+]=C: +18.6, 67.7
C=NCCC(=C)C → [CH]NCCC(=C)C: +35.9, 82.8